Calculated reactions, lowest barriers found (electronic energies, gas phase; products apart; ±0.03 eV)

reaction, barrier, reaction energy (eV)
CCC#C[C@H](C)[C@@H](C)N -> CC=C=CCC.CC=N | 2.23 | 0.91
CCC#C[C@H](C)[C@@H](C)N -> C=CN.CC=C=CCC | 2.64 | 1.04
CCC#C[C@H](C)[C@@H](C)N -> CC/C=C1/N[C@H](C)[C@H]1C | 3.33 | -0.26
CCC#C[C@H](C)[C@@H](C)N -> CC=N.CCC#CCC | 4.29 | 0.85
CCC#C[C@H](C)[C@@H](C)N -> CC/C=C1/C[C@@H]1[C@@H](C)N | 4.63 | 0.32